Calculated start, saddle point and product (gas phase, no zero-point energy; ±0.6 kcal/mol)

C=CC1=C[C@H](Cl)[C@@]1(O)Cl → C=CC1=CC(Cl)C1=O.Cl (loss of hydrogen chloride)

Start (Å)
C 1.815 1.543 0.933
C 1.774 0.369 0.291
C 0.533 -0.255 -0.100
C 0.179 -1.375 -0.762
C -1.295 -1.186 -0.560
Cl -2.303 -1.015 -2.017
C -0.899 0.164 0.128
O -1.250 1.330 -0.495
Cl -1.400 0.189 1.867
H 2.756 1.986 1.221
H 0.908 2.076 1.181
H 2.687 -0.157 0.044
H 0.731 -2.167 -1.243
H -1.800 -1.891 0.091
H -2.187 1.291 -0.717

Saddle point (Å), 31.5 kcal/mol above the start
C 1.897 1.602 0.768
C 1.866 0.418 0.146
C 0.621 -0.229 -0.202
C 0.244 -1.422 -0.750
C -1.240 -1.188 -0.634
Cl -2.118 -1.145 -2.171
C -0.762 0.188 -0.147
O -1.258 1.357 -0.174
Cl -2.441 0.024 1.857
H 2.836 2.063 1.032
H 0.986 2.122 1.030
H 2.779 -0.107 -0.102
H 0.794 -2.245 -1.180
H -1.803 -1.765 0.088
H -2.152 1.230 0.297

Product (Å), +0.5 kcal/mol from the start
C 2.180 1.722 0.313
C 2.077 0.464 -0.132
C 0.797 -0.196 -0.263
C 0.365 -1.416 -0.672
C -1.097 -1.177 -0.395
Cl -2.159 -1.173 -1.819
C -0.598 0.227 0.037
O -1.142 1.227 0.422
Cl -3.941 0.131 1.484
H 3.142 2.203 0.402
H 1.300 2.286 0.587
H 2.957 -0.101 -0.411
H 0.869 -2.281 -1.073
H -1.578 -1.777 0.373
H -2.924 0.764 1.006

Bond lengths, start to saddle to product (Å; atoms in order): C7-Cl9 1.81, 2.62, 3.64; O8-H15 0.96, 1.02, 1.93; Cl9-H15 2.92, 1.99, 1.29